Calculated start, saddle point and product (gas phase, electronic energies; machine-learned potential, ±0.6 kcal/mol)

C=NC(=O)Cc1ccco1 → C=C1OC=CC1CN=C=O ([3,3] sigmatropic shift)

Reactant (Å):
C -1.67 -0.10 -0.02
C -1.31 -1.21 0.96
O -1.88 -1.38 2.00
N -0.30 -2.07 0.48
C 0.83 -2.05 1.05
C -0.47 0.67 -0.46
C 0.10 0.91 -1.66
C 1.26 1.70 -1.40
C 1.31 1.88 -0.06
O 0.25 1.25 0.54
H -2.13 -0.56 -0.90
H -2.40 0.54 0.47
H 1.60 -2.74 0.71
H 1.07 -1.37 1.87
H -0.26 0.56 -2.61
H 1.97 2.09 -2.12
H 1.98 2.40 0.60

Transition state (Å), 29.2 kcal/mol above it:
C -1.78 0.11 0.24
C -1.39 -1.50 0.84
O -2.26 -1.90 1.57
N -0.33 -2.00 0.27
C 0.77 -1.28 -0.05
C -0.58 0.74 -0.11
C 0.40 0.21 -1.00
C 1.54 1.13 -0.87
C 1.25 1.93 0.16
O -0.02 1.69 0.66
H -2.39 -0.19 -0.60
H -2.34 0.58 1.04
H 1.42 -1.79 -0.76
H 1.34 -0.85 0.78
H 0.10 -0.21 -1.95
H 2.45 1.11 -1.43
H 1.79 2.72 0.66

Product (Å), at 0.8 kcal/mol:
C -1.91 0.69 0.25
C -1.20 -2.42 0.70
O -2.11 -2.78 1.35
N -0.31 -2.17 -0.07
C 0.77 -1.21 -0.08
C -0.62 0.91 0.03
C 0.38 0.10 -0.77
C 1.55 1.05 -0.78
C 1.26 2.07 0.03
O 0.01 2.02 0.57
H -2.40 -0.16 -0.20
H -2.49 1.36 0.86
H 1.60 -1.66 -0.63
H 1.11 -1.00 0.94
H -0.00 -0.13 -1.76
H 2.48 0.90 -1.30
H 1.85 2.93 0.31

Bond lengths, start to saddle to product (Å; atoms in order): C1-C2 1.52, 1.76, 3.22; C5-C7 4.08, 1.81, 1.53


Fc1ccccc1.[OH3+] → FC1=C[CH+]C=CC1.O (hydrogen transfer between molecules)

Reactant (Å):
C -1.50 -0.26 -0.40
C -0.68 -1.39 -0.38
C 0.69 -1.27 -0.66
C 1.23 -0.02 -0.95
C 0.42 1.12 -0.97
C -0.94 0.97 -0.70
F -1.71 2.05 -0.72
H -2.56 -0.33 -0.21
H -1.11 -2.36 -0.18
H 1.32 -2.15 -0.66
H 2.28 0.07 -1.19
H 0.81 2.09 -1.22
O 0.82 0.30 1.94
H 0.09 -0.33 2.10
H 0.96 0.35 0.93
H 0.60 1.17 2.30

Transition state (Å), 4.1 kcal/mol above it:
C -1.56 -0.58 -0.48
C -0.72 -1.68 -0.54
C 0.67 -1.56 -0.72
C 1.23 -0.31 -0.85
C 0.41 0.86 -0.71
C -0.99 0.67 -0.61
F -1.74 1.75 -0.57
H -2.63 -0.67 -0.36
H -1.15 -2.67 -0.46
H 1.29 -2.44 -0.78
H 2.29 -0.18 -0.99
H 0.78 1.82 -1.05
O 0.91 1.18 1.87
H 0.36 0.71 2.51
H 0.62 0.99 0.62
H 0.94 2.11 2.14

Product (Å), at -0.2 kcal/mol:
C -1.62 -0.72 -0.63
C -0.76 -1.81 -0.74
C 0.64 -1.70 -0.82
C 1.21 -0.46 -0.79
C 0.40 0.74 -0.60
C -1.04 0.52 -0.61
F -1.79 1.59 -0.54
H -2.69 -0.83 -0.58
H -1.20 -2.80 -0.77
H 1.24 -2.59 -0.93
H 2.28 -0.34 -0.85
H 0.70 1.59 -1.21
O 0.82 1.76 2.20
H 0.74 1.33 3.05
H 0.61 1.10 0.44
H 1.15 2.64 2.39

Bond lengths, start to saddle to product (Å; atoms in order): O13-H15 1.02, 1.30, 1.89; C5-H15 2.12, 1.36, 1.13